Computed reactions, easiest found (gas phase, no zero-point energy; relative to separate molecules; machine-learned potential, ±0.02 eV)

# C=COC.N=CCc1ccccc1
→ CO[C@@H]1C[C@H]2C=C[C@@H]1C=C2CC=N: ΔE = 0.13 eV, barrier 1.69 eV  ([4+2] cycloaddition)
→ CO[C@@H]1C[C@@H]2C=C[C@H]1C(CC=N)=C2: ΔE = 0.14 eV, barrier 1.71 eV  ([4+2] cycloaddition)
→ CO[C@@H]1C[C@]2(CC=N)C=C[C@H]1C=C2: ΔE = 0.22 eV, barrier 1.75 eV  ([4+2] cycloaddition)

* * *

# C=COC.CSC=N
→ COC(C)/N=C\SC: ΔE = -0.88 eV, barrier 2.24 eV  (addition)
→ COC(C)/N=C/SC: ΔE = -0.98 eV, barrier 2.29 eV  (addition)
→ COC(CC=N)SC: ΔE = -0.78 eV, barrier 2.42 eV
→ C=C(OC)C(N)SC: ΔE = -0.74 eV, barrier 3.10 eV  (addition)
→ COCC/N=C/SC: ΔE = -0.70 eV, barrier 3.63 eV  (addition)